Computed reactant, transition state and product (gas phase, no zero-point energy; from a machine-learned potential, ±3 kJ/mol)

C/C=C(\O)C(O)(F)N=O → C/C=C(\O)C(=O)F.N=O

Start (Å)
C -1.586 0.592 1.845
C -0.761 -0.215 0.898
C 0.183 0.301 0.111
O 0.448 1.635 0.051
C 0.956 -0.545 -0.859
O 2.189 0.011 -1.082
F 1.058 -1.824 -0.437
N 0.230 -0.549 -2.214
O -0.477 -1.503 -2.361
H -1.298 1.639 1.821
H -2.644 0.519 1.591
H -1.474 0.220 2.863
H -0.923 -1.280 0.834
H 1.303 1.745 -0.379
H 2.505 -0.246 -1.954

Saddle point (Å), 146 kJ/mol above the start
C -1.556 0.684 1.939
C -0.754 -0.197 1.040
C 0.192 0.248 0.213
O 0.490 1.572 0.073
C 0.973 -0.626 -0.696
O 2.136 -0.206 -1.126
F 0.885 -1.935 -0.386
N 0.507 -0.570 -2.317
O 0.092 -1.506 -2.900
H -1.230 1.718 1.866
H -2.614 0.638 1.680
H -1.464 0.360 2.974
H -0.937 -1.262 1.047
H 1.370 1.623 -0.321
H 1.621 -0.036 -2.358

Product (Å), -4 kJ/mol from the start
C -1.529 0.718 2.142
C -0.645 -0.126 1.291
C 0.352 0.359 0.543
O 0.660 1.680 0.490
C 1.219 -0.483 -0.288
O 2.120 -0.077 -0.956
F 0.935 -1.786 -0.247
N 0.249 -0.892 -3.125
O -0.256 -1.303 -4.144
H -1.227 1.761 2.112
H -2.563 0.644 1.805
H -1.503 0.372 3.175
H -0.808 -1.192 1.256
H 1.409 1.775 -0.110
H 1.295 -0.947 -3.218

Bond lengths, start to saddle to product (Å; atoms in order): C5–N8 1.54, 1.69, 3.03; O6–H15 0.96, 1.35, 2.56; N8–H15 2.31, 1.24, 1.05